Calculated reaction path (gas phase, no zero-point energy; ±0.7 kcal/mol)

COCCOC(=O)OC.[Br-] → CBr.COCCOC(=O)[O-] (substitution at carbon)

Reactant (Å):
C 0.53 -0.59 0.66
O 0.49 0.20 -0.53
C -0.29 1.30 -0.43
O -0.90 1.60 0.56
O -0.24 1.93 -1.58
C -1.05 3.14 -1.65
C 1.35 -1.82 0.31
O 1.52 -2.67 1.42
C 0.38 -3.46 1.69
H 1.01 -0.03 1.47
H -0.48 -0.84 0.97
H -2.09 2.91 -1.48
H -0.71 3.86 -0.91
H -0.91 3.54 -2.64
H 2.35 -1.51 0.00
H 0.88 -2.35 -0.52
H 0.64 -4.14 2.49
H -0.48 -2.86 2.00
H 0.09 -4.04 0.80
Br -2.55 5.91 -2.85

Transition state (Å), 20.9 kcal/mol above it:
C 0.55 -0.60 0.61
O 0.58 0.11 -0.61
C -0.21 1.26 -0.64
O -0.85 1.56 0.36
O -0.13 1.84 -1.76
C -1.24 3.48 -1.86
C 1.38 -1.85 0.38
O 1.49 -2.66 1.54
C 0.31 -3.38 1.81
H 0.98 -0.00 1.42
H -0.48 -0.83 0.89
H -2.12 2.92 -1.63
H -0.69 3.92 -1.05
H -0.89 3.57 -2.87
H 2.39 -1.56 0.11
H 0.95 -2.42 -0.44
H 0.53 -4.04 2.65
H -0.52 -2.73 2.09
H 0.01 -3.98 0.95
Br -2.52 5.48 -2.15

Product (Å), at +8.8 kcal/mol:
C 0.75 -0.66 0.25
O 0.82 0.03 -0.97
C -0.01 1.19 -1.04
O -0.68 1.44 -0.02
O 0.06 1.77 -2.13
C -1.97 3.84 -0.89
C 1.58 -1.92 0.06
O 1.69 -2.71 1.24
C 0.49 -3.36 1.56
H 1.15 -0.07 1.08
H -0.29 -0.90 0.50
H -2.76 3.16 -0.61
H -1.37 4.12 -0.04
H -1.36 3.43 -1.69
H 2.59 -1.64 -0.21
H 1.16 -2.52 -0.75
H 0.69 -4.02 2.41
H -0.30 -2.66 1.85
H 0.13 -3.96 0.72
Br -2.84 5.49 -1.53

Bond lengths, start to saddle to product (Å; atoms in order): O5–C6 1.46, 1.99, 3.16; C6–Br20 3.37, 2.40, 1.97


C/[N+](=C\C1CO1)C(C)(C)C → C.CC(C)=[N+](C)[C@@H]1[C@@H]2O[C@@H]21 (loss of methane)

Reactant (Å):
C -0.19 -0.07 1.32
N -0.29 -0.19 0.05
C -1.61 -0.22 -0.62
C -1.27 0.14 2.29
C -1.68 1.51 2.64
O -2.51 0.66 1.86
H 0.81 -0.13 1.74
H -2.33 -0.70 0.02
H -1.50 -0.76 -1.55
H -1.93 0.80 -0.83
H -1.31 -0.61 3.08
H -2.02 1.71 3.64
H -1.25 2.34 2.10
C 0.92 -1.74 -1.43
C 0.93 -0.33 -0.85
C 2.21 -0.10 -0.06
C 0.81 0.74 -1.94
H 0.06 -1.93 -2.06
H 0.95 -2.48 -0.63
H 1.81 -1.86 -2.04
H 2.39 -0.89 0.67
H 3.03 -0.13 -0.77
H 2.23 0.87 0.43
H -0.07 0.60 -2.56
H 1.68 0.66 -2.58
H 0.78 1.74 -1.51

Transition state (Å), 103.8 kcal/mol above it:
C -0.27 -0.46 1.58
N -0.16 -0.94 0.28
C -1.35 -1.53 -0.35
C -1.53 -0.10 2.17
C -0.80 1.11 1.56
O -2.16 0.71 1.25
H 0.57 -0.62 2.24
H -1.94 -2.00 0.43
H -1.04 -2.30 -1.05
H -1.96 -0.78 -0.85
H -1.83 -0.14 3.21
H -0.63 1.89 2.29
H -0.16 1.27 0.36
C 0.90 -0.83 -1.90
C 0.77 -0.29 -0.50
C 2.07 0.06 0.17
C 0.05 1.56 -0.98
H -0.03 -0.76 -2.47
H 1.20 -1.87 -1.85
H 1.67 -0.28 -2.44
H 2.57 -0.87 0.47
H 2.71 0.58 -0.53
H 1.95 0.68 1.05
H -0.88 1.36 -1.49
H 0.89 1.57 -1.68
H 0.03 2.58 -0.57

Product (Å), at +43.9 kcal/mol:
C -0.19 -0.50 1.94
N -0.10 -1.01 0.57
C -1.24 -1.83 0.15
C -1.45 0.17 2.34
C -0.27 0.96 2.19
O -1.40 1.20 1.33
H 0.30 -1.13 2.68
H -1.58 -2.40 1.01
H -0.94 -2.52 -0.64
H -2.03 -1.17 -0.19
H -2.22 0.07 3.09
H 0.24 1.71 2.77
H -0.70 1.69 -1.10
C 0.88 -1.13 -1.64
C 0.87 -0.69 -0.22
C 2.02 0.12 0.26
C -0.37 2.09 -2.06
H -0.11 -1.09 -2.09
H 1.25 -2.16 -1.70
H 1.55 -0.50 -2.21
H 2.91 -0.16 -0.29
H 1.81 1.17 0.02
H 2.20 0.04 1.33
H -0.79 1.50 -2.87
H 0.72 2.08 -2.13
H -0.72 3.11 -2.14

Changing bonds at start, saddle and product (Å; atoms numbered as listed): C5–H13 1.08, 1.37, 3.40; C15–C17 1.53, 2.05, 3.56; C1–C5 2.54, 1.65, 1.49; H13–C17 4.80, 1.39, 1.09